Computed reactions and barriers (gas phase, electronic energies; reactants and products apart; closed-shell steps only; machine-learned potential)

reactant: FCC(CF)[OH:3].OC(=CC=[CH2:1])[OH:2]
product: FCC(CF)[OH:3].OC(/C=C/[CH3:1])=[O:2]
bonds: broken O2–H4, O3–H5; formed C1–H5, H4–O3
barrier: 97 ± 4 kJ/mol
reaction energy: -105 ± 4 kJ/mol

reactant: FCC(CF)[OH:3].OC(O)=C[CH:2]=[CH2:1]
product: OC(O)=C[CH2:2][CH2:1][O:3]C(CF)CF
bonds: broken O3–H4; formed C1–O3, C2–H4
barrier: 252 ± 4 kJ/mol
reaction energy: -52 ± 4 kJ/mol

reactant: C=C[CH:1]=[C:2](O)O.FCC(CF)[OH:3]
product: C=C[CH:1]([CH:2](O)O)[O:3]C(CF)CF
bonds: broken O3–H4; formed C1–O3, C2–H4
barrier: 266 ± 4 kJ/mol
reaction energy: -27 ± 4 kJ/mol


reactant: C/[CH:1]=[CH:2]/CCl.[OH2:3]
product: C[CH:1]([CH2:2]CCl)[OH:3]
bonds: broken O3–H4; formed C1–O3, C2–H4
barrier: 242 ± 2 kJ/mol
reaction energy: -60 ± 2 kJ/mol

reactant: C/[CH:1]=[CH:2]/CCl.[OH2:3]
product: C[CH2:1][CH:2](CCl)[OH:3]
bonds: broken O3–H4; formed C1–H4, C2–O3
barrier: 248 ± 2 kJ/mol
reaction energy: -59 ± 2 kJ/mol